[1,3] hydrogen shift, calculated barrier (gas phase, no zero-point energy; closed-shell steps only; from a machine-learned potential)

barrier in kJ/mol
CS(=O)COCOCc1ccncc1>>C[S+](O)[CH-]OCOCc1ccncc1  222 ± 4
O=C(O)CC(=O)Br>>O=C(O)/C=C(\O)Br  293 ± 2
O=CC(/C=C\Cl)CCO>>O/C=C(/C=C\Cl)CCO  307 ± 3
CSC(=O)CC=N>>CS/C(O)=C\C=N  273 ± 2
O=NC(=O)C(Cl)Cl>>O=NC(O)=C(Cl)Cl  299 ± 9
O=C(CO)C(F)CCl>>OC/C(O)=C(\F)CCl  314 ± 2